Calculated reaction path (electronic energies, gas phase; ±0.7 kcal/mol)

CCN/C=C\CC(F)CN → CCN[C@@H]1CC[C@H](F)CN1

Start (Å)
C -0.789 -1.653 -2.820
C -0.136 -2.156 -1.548
N -0.457 -1.268 -0.444
C 0.128 -1.546 0.781
C 0.134 -0.734 1.852
C -0.567 0.590 1.947
C 0.349 1.807 1.874
F -0.147 2.803 2.724
C 0.439 2.462 0.509
N 0.814 1.498 -0.525
H -0.562 -2.312 -3.656
H -0.425 -0.655 -3.071
H -1.870 -1.596 -2.705
H -0.508 -3.153 -1.310
H 0.948 -2.243 -1.705
H -0.354 -0.290 -0.688
H 0.584 -2.527 0.860
H 0.630 -1.101 2.741
H -1.346 0.669 1.186
H -1.058 0.648 2.920
H 1.342 1.552 2.254
H -0.556 2.843 0.276
H 1.116 3.317 0.582
H 0.902 1.973 -1.414
H 1.722 1.099 -0.322

Saddle point (Å), 61.7 kcal/mol above the start
C -1.766 -1.400 -2.279
C -0.743 -1.514 -1.167
N 0.059 -0.295 -1.105
C 1.129 -0.377 -0.128
C 0.832 -0.712 1.307
C -0.371 0.076 1.811
C 0.015 1.540 1.821
F -1.086 2.373 2.018
C 0.641 1.985 0.503
N 1.699 1.018 0.135
H -2.408 -2.278 -2.305
H -1.280 -1.314 -3.251
H -2.388 -0.518 -2.132
H -1.236 -1.636 -0.205
H -0.123 -2.408 -1.320
H 0.442 -0.121 -2.028
H 1.984 -0.966 -0.480
H 0.792 -1.776 1.523
H -1.283 -0.025 1.208
H -0.619 -0.222 2.829
H 0.707 1.726 2.643
H -0.120 1.998 -0.274
H 1.088 2.971 0.607
H 2.342 1.385 -0.561
H 2.028 0.517 1.128

Product (Å), -13.9 kcal/mol from the start
C -1.400 -1.789 -2.446
C -0.546 -1.698 -1.197
N -0.087 -0.328 -0.996
C 1.028 -0.201 -0.052
C 0.590 -0.581 1.358
C -0.426 0.418 1.906
C 0.154 1.811 1.832
F -0.802 2.738 2.241
C 0.572 2.148 0.416
N 1.551 1.151 -0.014
H -1.791 -2.797 -2.573
H -0.816 -1.543 -3.333
H -2.238 -1.097 -2.386
H -1.138 -1.998 -0.331
H 0.295 -2.404 -1.269
H 0.224 0.037 -1.890
H 1.861 -0.857 -0.346
H 0.179 -1.588 1.372
H -1.335 0.396 1.304
H -0.690 0.178 2.935
H 1.007 1.912 2.505
H -0.328 2.172 -0.207
H 1.042 3.129 0.394
H 1.946 1.406 -0.909
H 1.483 -0.589 1.985

Bond lengths, start to saddle to product (Å; atoms in order): N10–H25 1.01, 1.16, 2.65; C4–N10 3.38, 1.53, 1.45; C5–H25 3.26, 1.72, 1.09